Loss of hydrogen fluoride: 6 computed examples (gas phase, electronic energies; products apart; closed-shell steps only; machine-learned potential)

(reaction energy; kcal/mol)
- CC(F)(P)CCl → C=C(P)CCl.F: 12.6 ± 0.4
- C[C@@H]1CN1SS[C@](O)(F)[SiH3] → CC1CN1SSC(O)=[SiH2].F: 32.8 ± 0.7
- C=C[C@@](C)(F)[C@@]1(F)CO1 → C=CC(=C)C1(F)CO1.F: 13.2 ± 0.6
- FC1COCSC1 → C1=CSCOC1.F: 13.4 ± 0.5
- CCPF → C1CP1.F: 33.6 ± 0.3
- C/C(=C(\Cl)C(C)(C)F)C(O)Cl → C=C(C(Cl)=C(C)C)C(O)Cl.F: 14.4 ± 0.8